[R]C(C)=N with hydrogen chloride (addition): computed barriers against R (gas phase, no zero-point energy; relative to separate molecules; lowest routes found)

R = phenyl: CC(=N)c1ccccc1.Cl → CC(N)(Cl)c1ccccc1

barrier, reaction energy (kJ/mol)
cyclopropyl: 17 ± 2, -65 ± 2
methyl: 23 ± 2, -72 ± 1
H: 30 ± 1, -77 ± 1
phenyl: 31 ± 3, -56 ± 3
methoxycarbonyl: 47 ± 2, -61 ± 2
mercapto: 58 ± 2, -45 ± 1